Computed reactant, transition state and product (electronic energies, gas phase; machine-learned potential, ±0.02 eV)

O=[S+]/C=C(\Br)O[O-] → Br[C@]12OO[C@H]1SO2

Start (Å)
Br 1.76 0.43 -1.48
C 0.51 -0.44 -0.42
C -0.43 0.18 0.41
S -0.72 1.77 0.72
O 0.13 2.72 0.01
O -0.29 -2.46 0.21
O 0.57 -1.74 -0.52
H -1.09 -0.49 0.96

Saddle point (Å), 1.23 eV above the start
Br 1.24 0.49 -2.05
C 0.57 -0.15 -0.45
C -0.85 -0.04 0.05
S -0.79 1.43 0.77
O 0.76 1.49 0.72
O 0.08 -1.49 1.07
O 1.11 -1.16 0.08
H -1.69 -0.61 -0.32

Product (Å), -0.33 eV from the start
Br 1.39 0.15 -2.04
C 0.64 0.15 -0.29
C -0.78 -0.24 0.10
S -0.76 1.27 1.12
O 0.77 1.39 0.31
O -0.29 -1.42 0.72
O 1.12 -0.94 0.49
H -1.65 -0.41 -0.52

Bond lengths, start to saddle to product (Å; atoms in order): C2–O5 3.21, 2.02, 1.39; C3–O6 2.65, 2.00, 1.41